Substituent effects on [R]COC(C)=O with methanethiol (addition), calculated (gas phase, no zero-point energy; relative to separate molecules; lowest routes found; machine-learned potential, ±0.7 kcal/mol)

R = trimethylsilyl: CC(=O)OC[Si](C)(C)C.CS → CSC(C)(O)OC[Si](C)(C)C

| R | barrier (kcal/mol) | reaction energy (kcal/mol) |
|---|---|---|
| trimethylsilyl | 39.5 | +3.0 |
| dihydroxyboryl | 43.9 | +6.6 |
| acetyl | 42.3 | +2.6 |
| acetoxy | 43.3 | +1.9 |
| ethynyl | 40.6 | +3.9 |
| trifluoromethyl | 41.7 | +4.2 |
| fluoromethyl | 40.7 | +3.1 |
| aminomethyl | 40.7 | +5.5 |
| ethyl | 39.8 | +3.8 |
| fluoro | 41.8 | +1.8 |
| carboxymethyl | 39.6 | +2.1 |
| 2-oxopropyl | 40.2 | +4.3 |
| H | 39.8 | +5.1 |